Computed reactions and their energies (electronic energies, gas phase; reactants and products apart; closed-shell steps only; from a machine-learned potential)

C=P.O=C1C=CC(=O)C(c2ccccc2)=C1
* O=C1C=CC(=O)C(C2=C[C@@H]3C=C[C@H]2CP3)=C1, ΔE = -0.42 ± 0.05 eV
* O=C1C=C(c2ccccc2)C2=CC1CPO2, ΔE = +0.35 ± 0.05 eV

---

O=C1C=CC(=O)C(CO)=C1.[SiH4]
* O=C1C=CC(O[SiH3])C=C1CO, ΔE = -1.53 ± 0.03 eV
* O=C1C=CC(=O)[C@@H](CO)[C@@H]1[SiH3], ΔE = -1.03 ± 0.03 eV
* O=C1C=CC(=O)C([SiH3])(CO)C1, ΔE = -1.12 ± 0.03 eV
* O=C1C=CC(O[SiH3])=C(CO)C1, ΔE = -1.59 ± 0.03 eV
* O=C1C=CC(O[SiH3])=CC1CO, ΔE = -1.63 ± 0.03 eV
* O=C1CC=C(O[SiH3])C=C1CO, ΔE = -1.75 ± 0.03 eV
* O=C1C=C(CO)C(O[SiH3])=CC1, ΔE = -1.67 ± 0.03 eV

---

C=C1[C@H](C)NN[C@@H]1C
* C=C1[C-](C)N[NH2+]C1C, ΔE = +2.52 ± 0.02 eV
* C.C=C1C=NNC1C, ΔE = +0.07 ± 0.02 eV

---

C=COC(=O)N=O
* O=C=NOCC=O, ΔE = -0.38 ± 0.09 eV
* C#C.O=NC(=O)O, ΔE = +1.32 ± 0.09 eV
* C=C=O.O=C=NO, ΔE = +0.09 ± 0.09 eV

---

CC1=CC(=O)C=CC1=O.O=COO
* C[C@@]12O[C@@H]1C(=O)C=CC2=O.O=CO, ΔE = -1.89 ± 0.02 eV
* C[C@@]1(OC=O)C(=O)C=CC(=O)[C@@H]1O, ΔE = -2.91 ± 0.02 eV
* CC1=CC(=O)C=CC1(O)OOC=O, ΔE = -0.22 ± 0.02 eV

---

CS(=O)(=O)C1=CC(=O)C=CC1=O.NO
* CS(=O)(O)=C1C(=O)C=CC(=O)C1ON, ΔE = +0.48 ± 0.04 eV
* CS(=O)(=O)C1(ON)CC(=O)C=CC1=O, ΔE = -0.66 ± 0.04 eV